Calculated reactions (gas phase, electronic energies; ±0.7 kcal/mol)

reactant: O=C(O)/[CH:2]=C/C=C\C=[CH:1]/F
product: O=C(O)[C@H:2]1C=CC=C[C@@H:1]1F
bonds: formed C1–C2
barrier: 33.8 kcal/mol
reaction energy: -13.5 kcal/mol